Lowest calculated barriers found (electronic energies, gas phase; reactants and products apart; from a machine-learned potential, ±0.6 kcal/mol)

reactant: CS/C=C(\N)Br.PCC/C=C/S
product: CS[C@@H]([C@H](N)Br)[C@H](C=S)CCP
barrier: 25.4 kcal/mol
reaction energy: -21.8 kcal/mol

reactant: CS/C=C(\N)Br.PCC/C=C/S
product: CSC[C@@](N)(Br)[C@@H](C=S)CCP
barrier: 26.1 kcal/mol
reaction energy: -24.2 kcal/mol

reactant: CS/C=C(\N)Br.PCC/C=C/S
product: CS[C@@H](C(=N)Br)[C@@H](S)CCCP
barrier: 38.0 kcal/mol
reaction energy: -25.2 kcal/mol


reactant: C=CC/C(=C\F)SC
product: C=CC/C(CF)=[S+]/[CH2-]
barrier: 54.9 kcal/mol
reaction energy: +32.6 kcal/mol

reactant: C=CC/C(=C\F)SC
product: CS/C(=C/F)C1CC1
barrier: 69.7 kcal/mol
reaction energy: +5.9 kcal/mol

reactant: C=CC/C(=C\F)SC
product: CS[C@@H]1C=CC[C@H]1F
barrier: 70.5 kcal/mol
reaction energy: -20.7 kcal/mol

reactant: C=CC/C(=C\F)SC
product: C#C.C=C(CF)SC
barrier: 71.1 kcal/mol
reaction energy: +39.8 kcal/mol

reactant: C=CC/C(=C\F)SC
product: C=CC=C=CF.CS
barrier: 81.5 kcal/mol
reaction energy: +35.6 kcal/mol